Computed reactant, transition state and product (gas phase, electronic energies; machine-learned potential, ±0.6 kcal/mol)

C=C1NCCC1(C)C#N → CC1=NCCC1(C)C#N ([1,3] hydrogen shift)

19
reactant, positions in Å
C 0.03 -1.44 -1.74
C -0.35 -0.58 -0.78
N -1.62 -0.41 -0.25
C -1.59 0.38 0.97
C -0.41 1.31 0.69
C 0.58 0.38 -0.05
C 1.47 -0.39 0.94
C 1.43 1.13 -0.98
N 2.13 1.73 -1.68
H 1.04 -1.42 -2.11
H -0.67 -2.13 -2.19
H -2.25 -1.20 -0.29
H -1.41 -0.22 1.86
H -2.52 0.93 1.10
H -0.73 2.11 0.03
H 0.03 1.73 1.59
H 0.84 -0.92 1.65
H 2.11 0.31 1.48
H 2.08 -1.11 0.41

19
transition state, 64.9 kcal/mol above the reactant
C -0.25 -1.59 -1.63
C -0.33 -0.47 -0.74
N -1.57 -0.30 -0.38
C -1.66 0.46 0.88
C -0.40 1.33 0.79
C 0.61 0.46 0.00
C 1.53 -0.37 0.92
C 1.42 1.25 -0.92
N 2.07 1.89 -1.63
H 0.47 -1.61 -2.43
H -0.36 -2.54 -1.11
H -1.75 -1.26 -1.23
H -1.64 -0.22 1.74
H -2.58 1.04 0.92
H -0.62 2.23 0.23
H -0.01 1.62 1.77
H 0.92 -0.94 1.62
H 2.19 0.29 1.48
H 2.12 -1.06 0.33

19
product, -8.6 kcal/mol relative to the reactant
C -0.22 -1.37 -1.76
C -0.56 -0.46 -0.63
N -1.73 -0.35 -0.14
C -1.69 0.61 0.97
C -0.37 1.37 0.85
C 0.52 0.35 0.10
C 1.30 -0.56 1.05
C 1.44 1.00 -0.84
N 2.17 1.50 -1.59
H 0.21 -0.80 -2.58
H 0.52 -2.11 -1.45
H -1.12 -1.88 -2.10
H -1.77 0.05 1.91
H -2.56 1.27 0.92
H -0.50 2.26 0.24
H 0.07 1.66 1.81
H 0.61 -0.99 1.78
H 2.06 0.01 1.58
H 1.79 -1.37 0.51

Bond lengths, start to saddle to product (Å; atoms in order): N3–H12 1.01, 1.29, 2.56; C1–H12 2.70, 1.59, 1.09


CNC[C@@H]1C[C@H](O)CO1 → CNCC1C=CCO1.O (loss of water)

22
reactant, positions in Å
C 2.64 1.45 1.76
N 1.83 1.26 0.56
C 0.50 0.76 0.88
C -0.25 0.43 -0.38
C -1.67 -0.11 -0.16
C -1.80 -1.27 -1.17
O -1.83 -2.54 -0.55
C -0.49 -1.18 -1.95
O 0.45 -0.61 -1.06
H 2.72 0.54 2.38
H 2.19 2.23 2.37
H 3.64 1.77 1.47
H 2.28 0.58 -0.05
H 0.52 -0.15 1.51
H -0.04 1.53 1.43
H -0.27 1.32 -1.03
H -2.42 0.66 -0.32
H -1.77 -0.51 0.85
H -2.66 -1.15 -1.83
H -2.59 -2.57 0.04
H -0.14 -2.15 -2.27
H -0.62 -0.53 -2.83

22
transition state, 69.3 kcal/mol above the reactant
C 2.65 1.39 1.77
N 1.86 1.28 0.55
C 0.51 0.81 0.83
C -0.24 0.57 -0.46
C -1.65 0.05 -0.30
C -1.82 -0.98 -1.26
O -1.79 -2.35 -0.01
C -0.51 -1.15 -1.98
O 0.44 -0.49 -1.16
H 2.68 0.47 2.36
H 2.22 2.17 2.40
H 3.67 1.69 1.52
H 2.30 0.62 -0.07
H 0.49 -0.12 1.41
H -0.02 1.57 1.40
H -0.20 1.48 -1.07
H -2.46 0.71 -0.05
H -1.68 -1.20 0.43
H -2.74 -1.24 -1.75
H -2.68 -2.69 0.15
H -0.20 -2.17 -2.12
H -0.61 -0.65 -2.95

22
product, +9.4 kcal/mol relative to the reactant
C 2.44 1.09 1.86
N 1.76 1.23 0.58
C 0.36 0.86 0.67
C -0.26 0.89 -0.71
C -1.70 0.47 -0.74
C -1.86 -0.57 -1.56
O -1.12 -2.67 0.80
C -0.53 -0.94 -2.16
O 0.40 -0.06 -1.55
H 2.34 0.09 2.30
H 2.04 1.81 2.57
H 3.50 1.30 1.74
H 2.20 0.63 -0.10
H 0.21 -0.14 1.11
H -0.15 1.58 1.31
H -0.12 1.89 -1.13
H -2.48 0.98 -0.19
H -1.45 -1.84 0.44
H -2.78 -1.07 -1.80
H -1.81 -2.97 1.39
H -0.26 -1.98 -1.94
H -0.52 -0.80 -3.24

Bond lengths, start to saddle to product (Å; atoms in order): C5–H18 1.09, 1.44, 2.61; C6–O7 1.42, 1.85, 3.25; O7–H18 2.47, 1.24, 0.96


C[C@@H](S)[C@H](Cl)C[C@](C)(N)O → CC(=O)C[C@@H](Cl)[C@@H](C)S.N (loss of ammonia)

24
reactant, positions in Å
C -2.05 0.94 -1.44
C -2.01 -0.47 -0.85
S -2.58 -1.67 -2.09
C -0.62 -0.83 -0.31
Cl -0.67 -2.48 0.40
C -0.08 0.14 0.74
C 1.44 0.31 0.72
C 2.21 -0.96 1.07
N 1.81 1.39 1.61
O 1.81 0.68 -0.61
H -1.25 1.07 -2.17
H -3.00 1.09 -1.94
H -1.94 1.71 -0.68
H -2.73 -0.56 -0.04
H -1.85 -1.18 -3.09
H 0.08 -0.88 -1.15
H -0.42 -0.17 1.73
H -0.48 1.14 0.55
H 2.06 -1.72 0.30
H 1.88 -1.36 2.03
H 3.27 -0.72 1.11
H 2.51 1.11 2.28
H 1.02 1.77 2.11
H 2.17 1.57 -0.52

24
transition state, 39.1 kcal/mol above the reactant
C -2.08 0.91 -1.44
C -2.04 -0.50 -0.86
S -2.62 -1.70 -2.10
C -0.64 -0.86 -0.33
Cl -0.69 -2.51 0.38
C -0.09 0.10 0.71
C 1.43 0.22 0.60
C 2.21 -0.99 1.08
N 1.87 1.47 1.44
O 1.83 0.71 -0.60
H -1.27 1.04 -2.16
H -3.03 1.06 -1.95
H -1.98 1.67 -0.68
H -2.76 -0.59 -0.04
H -1.88 -1.21 -3.10
H 0.05 -0.91 -1.17
H -0.42 -0.20 1.71
H -0.48 1.10 0.51
H 2.04 -1.81 0.39
H 1.91 -1.32 2.07
H 3.27 -0.76 1.06
H 2.65 1.31 2.07
H 1.13 1.98 1.90
H 2.14 1.73 0.32

24
product, +0.3 kcal/mol relative to the reactant
C -2.46 0.73 -0.91
C -2.08 -0.75 -1.00
S -2.73 -1.48 -2.54
C -0.58 -0.98 -0.86
Cl -0.25 -2.74 -0.77
C 0.03 -0.34 0.38
C 1.54 -0.52 0.38
C 2.15 -1.13 1.60
N 2.05 2.42 1.27
O 2.19 -0.17 -0.57
H -1.91 1.31 -1.65
H -3.52 0.85 -1.10
H -2.24 1.13 0.08
H -2.59 -1.31 -0.21
H -2.29 -0.50 -3.34
H -0.06 -0.63 -1.74
H -0.42 -0.75 1.28
H -0.13 0.74 0.37
H 1.73 -2.12 1.76
H 1.90 -0.52 2.47
H 3.23 -1.20 1.49
H 2.88 2.41 1.86
H 1.78 3.39 1.19
H 2.35 2.11 0.35

Changing bonds at start, saddle and product (Å; atoms numbered as listed): C7–N9 1.45, 1.57, 3.12; O10–H24 0.96, 1.41, 2.47; N9–H24 2.17, 1.17, 1.01